Partners for CC#Cc1ccccc1: lowest calculated barriers found (electronic energies, gas phase; relative to separate molecules; machine-learned potential, ±0.7 kcal/mol)

| partner | products | barrier (kcal/mol) | reaction energy (kcal/mol) |
|---|---|---|---|
| borane | BC1C=CC=CC1=C=CC | 30 | -2 |
| hydrogen bromide | C/C=C(/Br)c1ccccc1 | 32 | -27 |
| nitric acid | CC1=C(c2ccccc2)ON(O)O1 | 32 | -21 |
| methanol | CO/C(C)=C/c1ccccc1 | 48 | -29 |
| ethanol | CCO/C(C)=C/c1ccccc1 | 50 | -29 |